Calculated reactions (electronic energies, gas phase; closed-shell steps only)

reaction, barrier (kJ/mol)
CC[C@H]1[C@@H](C)N(O)[C@H]1O>>C/C=N\O.CC/C=C\O,251 ± 9
CC[C@H]1[C@@H](C)N(O)[C@H]1O>>CCCC(C)N(O)C=O,337 ± 3
C[C@@]1([C@@H]2CCO2)[BH2-][NH+]=N1>>C=C.CC1(C=O)[BH2-][NH+]=N1,271 ± 3
BCCC(F)OC(F)=C=C=O>>BC/C=C\F.O=C=CC(=O)F,160 ± 3
BCCC(F)OC(F)=C=C=O>>FC1=[O+][BH2-]CC1.O=CC#CF,239 ± 3